Calculated reactions (gas phase, electronic energies; relative to the pair in contact; closed-shell steps only)

product, barrier (kcal/mol)

**C=CC(F)F.[Cl-]**
C=CC(F)Cl.[F-]	42.3 ± 0.4  (substitution at carbon)
C#CC(F)F.[Cl-].[H][H]	91.6 ± 0.4  (loss of hydrogen)

**C=CC#CC.[Br-]**
CBr.[C-]#CC=C	62.5 ± 0.4  (substitution at carbon)
C=CBr.[C-]#CC	89.1 ± 0.4  (substitution at carbon)

**C=Cc1ccc(C(F)(F)F)cc1.[NH4+]**
C=Cc1ccc([C+](F)F)cc1.F.N	21.4 ± 0.9  (loss of ammonia)
C=CC1=C[C@H]([NH3+])[C@@H](C(F)(F)F)C=C1	38.9 ± 0.9  (addition)

**C=Cc1ccc(C#N)cc1.C[O-]**
C=Cc1[c-]cc(C#N)cc1.CO	5.2 ± 0.8  (hydrogen transfer between molecules)
C=[C-]c1ccc(C#N)cc1.CO	7.1 ± 0.8  (hydrogen transfer between molecules)
C=COC.N#Cc1cc[c-]cc1	39.5 ± 0.9  (substitution at carbon)

**C=C[SiH3].[OH-]**
O.[CH-]=C[SiH3]	4.9 ± 0.3  (hydrogen transfer between molecules)

**C=CCO.C=[NH2+]**
[NH3+]CC/C=C\O	21.7 ± 0.4  (addition)
[NH3+]CC/C=C/O	22.3 ± 0.4  (addition)
C[NH2+]C/C=C/O	26.1 ± 0.4  (addition)
C=[NH+]C(C)CO	42.9 ± 0.4  (addition)

**C=CCl.O=N[O-]**
C=CON=O.[Cl-]	31.7 ± 0.5  (substitution at carbon)
C#C.O=NO.[Cl-]	40.3 ± 0.4  (loss of chloride)

**C=COc1ccccc1.C[O-]**
C=COc1[c-]cccc1.CO	3.2 ± 0.4  (hydrogen transfer between molecules)
C=COC.[O-]c1ccccc1	9.3 ± 0.4  (substitution at carbon)